Calculated barriers (gas phase, no zero-point energy; relative to separate molecules; closed-shell steps only; from a machine-learned potential)

Reactant: C/N=N/COC(C)=O
Product: CN1N=COC1(C)O
Barrier: 49.6 ± 0.6 kcal/mol

Reactant: C/N=N/COC(C)=O
Product: C=NN(C)OC(C)=O
Barrier: 58.1 ± 0.7 kcal/mol

Reactant: C/N=N/COC(C)=O
Product: CN/N=C/OC(C)=O
Barrier: 64.5 ± 0.6 kcal/mol

Reactant: C/N=N/COC(C)=O
Product: C=NNCOC(C)=O
Barrier: 66.4 ± 0.6 kcal/mol

Reactant: C/N=N/COC(C)=O
Product: C=C(O)OC/N=N/C
Barrier: 75.0 ± 0.6 kcal/mol

* * *

Reactant: CB(C)CN.CC1=C[SiH]1N
Product: C/C=C/[SiH](N)CB(C)CN
Barrier: 51.1 ± 0.7 kcal/mol

* * *

Reactant: N#CC(N)(CCl)CCO
Product: N=C1OCCC1(N)CCl
Barrier: 64.8 ± 0.6 kcal/mol

Reactant: N#CC(N)(CCl)CCO
Product: N.N#C/C(=C/CO)CCl
Barrier: 69.8 ± 0.6 kcal/mol

Reactant: N#CC(N)(CCl)CCO
Product: C=CC(N)(C#N)CCl.O
Barrier: 70.9 ± 0.6 kcal/mol

Reactant: N#CC(N)(CCl)CCO
Product: C=CO.N=C=C(N)CCl
Barrier: 75.1 ± 0.6 kcal/mol

Reactant: N#CC(N)(CCl)CCO
Product: C=O.CC(N)(C#N)CCl
Barrier: 96.0 ± 0.6 kcal/mol

* * *

Reactant: C=C1[C@@H](C)O[C@@H](Cl)[C@]1(Br)CN
Product: C=N.CC1=C(Br)[C@H](Cl)O[C@@H]1C
Barrier: 47.1 ± 0.8 kcal/mol

Reactant: C=C1[C@@H](C)O[C@@H](Cl)[C@]1(Br)CN
Product: C/C=C(\CCl)C(Br)(C=O)CN
Barrier: 52.4 ± 0.8 kcal/mol

Reactant: C=C1[C@@H](C)O[C@@H](Cl)[C@]1(Br)CN
Product: C/C=C(/C)C(Br)(CN)C(=O)Cl
Barrier: 77.0 ± 0.8 kcal/mol

Reactant: C=C1[C@@H](C)O[C@@H](Cl)[C@]1(Br)CN
Product: CC1=C(CN)[C@](Cl)(Br)O[C@@H]1C
Barrier: 84.7 ± 2.1 kcal/mol

Reactant: C=C1[C@@H](C)O[C@@H](Cl)[C@]1(Br)CN
Product: C=C1[C@@H](C)O[C@@H](Cl)[C@H]1Br.C=N
Barrier: 98.8 ± 0.8 kcal/mol

* * *

Reactant: CC(N)(C#N)C(F)(F)F
Product: CC(=N)C(F)(F)F.[C-]#[NH+]
Barrier: 60.6 ± 0.6 kcal/mol

Reactant: CC(N)(C#N)C(F)(F)F
Product: CC(N)(F)C(F)(F)C#N
Barrier: 85.9 ± 0.6 kcal/mol

Reactant: CC(N)(C#N)C(F)(F)F
Product: CC1(C#N)NC1(F)F.F
Barrier: 86.6 ± 0.6 kcal/mol

* * *

Reactant: N#CC(N)(CN)CC(N)=O
Product: N.N#CC1(N)CNC(=O)C1
Barrier: 52.5 ± 0.7 kcal/mol

Reactant: N#CC(N)(CN)CC(N)=O
Product: C=C(N)O.N#C/C(N)=C/N
Barrier: 65.9 ± 0.7 kcal/mol

Reactant: N#CC(N)(CN)CC(N)=O
Product: CC(N)(C#N)CN.N=C=O
Barrier: 89.8 ± 0.7 kcal/mol

Reactant: N#CC(N)(CN)CC(N)=O
Product: C=N.N#CC(N)CC(N)=O
Barrier: 103.2 ± 0.8 kcal/mol

* * *

Reactant: CC1=C=C(C)[C@@H](C)CO[C@H]1N
Product: CC(=C\N)/C=C(\C)C(C)C=O
Barrier: 44.8 ± 0.8 kcal/mol

Reactant: CC1=C=C(C)[C@@H](C)CO[C@H]1N
Product: CC(=C=C(C)C(C)CO)C=N
Barrier: 45.2 ± 0.8 kcal/mol

Reactant: CC1=C=C(C)[C@@H](C)CO[C@H]1N
Product: CC(=C/N)/C=C(\C)C(C)C=O
Barrier: 49.9 ± 0.8 kcal/mol

Reactant: CC1=C=C(C)[C@@H](C)CO[C@H]1N
Product: C/C(=C1\[C@@H](C)[C@@H]1N)[C@@H](C)C=O
Barrier: 60.9 ± 2.1 kcal/mol

Reactant: CC1=C=C(C)[C@@H](C)CO[C@H]1N
Product: CC#C[C@@]1(C)[C@H](N)OC[C@@H]1C
Barrier: 61.0 ± 0.8 kcal/mol

* * *

Reactant: C=C(C)C(N)(C#N)CC(C)=O
Product: C=C1C[C@@](C)(O)C[C@@]1(N)C#N
Barrier: 48.7 ± 0.8 kcal/mol

Reactant: C=C(C)C(N)(C#N)CC(C)=O
Product: C=C1CC(N)(C#N)C(C)(C)O1
Barrier: 55.9 ± 0.8 kcal/mol

Reactant: C=C(C)C(N)(C#N)CC(C)=O
Product: C=C(O)CC(N)(C#N)C(=C)C
Barrier: 72.7 ± 0.8 kcal/mol

Reactant: C=C(C)C(N)(C#N)CC(C)=O
Product: CC1(C)CC(=O)CC1(N)C#N
Barrier: 88.6 ± 0.8 kcal/mol

* * *

Reactant: C=C(C)/N=C/N.CC(N)C(=N)N
Product: C=C(CC(N)(N)C(C)N)/N=C/N
Barrier: 44.2 ± 0.9 kcal/mol

* * *

Reactant: N#CCCC(N)(C#N)C(F)F
Product: C=CC#N.N=C=C(N)C(F)F
Barrier: 69.0 ± 0.8 kcal/mol

Reactant: N#CCCC(N)(C#N)C(F)F
Product: N#C[C@@H]1C[C@@](N)(C(F)F)[C]N1
Barrier: 82.0 ± 0.8 kcal/mol

Reactant: N#CCCC(N)(C#N)C(F)F
Product: N#CC(N)(CC=C=N)C(F)F
Barrier: 92.6 ± 0.8 kcal/mol

Reactant: N#CCCC(N)(C#N)C(F)F
Product: CCC#N.N#CC(=N)C(F)F
Barrier: 113.0 ± 0.8 kcal/mol

* * *

Reactant: NC1(CCl)OC=CN1N=C=O
Product: N=C(CCl)/N=C\C=O.N=C=O
Barrier: 18.0 ± 0.8 kcal/mol

Reactant: NC1(CCl)OC=CN1N=C=O
Product: OC1=NN2C=COC2(CCl)N1
Barrier: 45.9 ± 0.8 kcal/mol

* * *

Reactant: CC1=CCCC1(F)C(=O)Cl
Product: CC1=C(F)CCC1Cl.[C-]#[O+]
Barrier: 48.3 ± 0.7 kcal/mol

Reactant: CC1=CCCC1(F)C(=O)Cl
Product: CC1=C(C(=O)Cl)CC=C1.F
Barrier: 58.9 ± 0.7 kcal/mol

Reactant: CC1=CCCC1(F)C(=O)Cl
Product: C[C@@]12C=CC[C@]1(F)[C@@]2(O)Cl
Barrier: 60.2 ± 0.7 kcal/mol

Reactant: CC1=CCCC1(F)C(=O)Cl
Product: CC1=CCC=C1C(=O)Cl.F
Barrier: 60.4 ± 0.7 kcal/mol

Reactant: CC1=CCCC1(F)C(=O)Cl
Product: C=C1C=CC[C@@]1(F)[C@H](O)Cl
Barrier: 79.7 ± 2.1 kcal/mol

Reactant: CC1=CCCC1(F)C(=O)Cl
Product: C/C=C\C(C)=C(\F)C(=O)Cl
Barrier: 103.3 ± 0.8 kcal/mol